Isomers by computed energy, kcal/mol (gas phase, no zero-point energy; best shapes found; machine-learned potential, ±0.6 kcal/mol)

| isomer | energy |
|---|---|
| CC1=CC(CN)N=C1C | 0.0 |
| CC1=C(C)N=C(CN)C1 | 1.2 |
| CC1=NC(CN)=CC1C | 3.0 |
| C=C1CC(CN)N=C1C | 3.5 |
| CC1=C(C)N/C(=C/N)C1 | 7.8 |
| CC1=C(C)NC2(CN2)C1 | 21.2 |

| isomer | energy |
|---|---|
| CC(=O)NCC(=O)Br | 0.0 |
| CC(=O)OC(=N)CBr | 11.4 |
| CC(=O)OCC(=N)Br | 12.7 |
| C/N=C(/Br)OC(C)=O | 22.6 |
| CC(=O)OC1(Br)CN1 | 35.7 |